Lowest calculated barriers found (gas phase, electronic energies; reactants and products apart; machine-learned potential, ±0.6 kcal/mol)

{
 "reactant": "CCO.O=C(O)CF",
 "reactions_kcal_mol": [
  {
   "product": "CCOC(O)(O)CF",
   "barrier": 37.3,
   "reaction_energy": -4.1,
   "type": "addition"
  },
  {
   "product": "CC=O.OC(O)CF",
   "barrier": 38.9,
   "reaction_energy": 11.5
  },
  {
   "product": "CCOC(=O)CF.O",
   "barrier": 46.6,
   "reaction_energy": -4.5
  },
  {
   "product": "CC(O)CC(=O)O.F",
   "barrier": 82.6,
   "reaction_energy": -22.4
  }
 ]
}